Retro-[4+2] cycloaddition, calculated barrier (gas phase, electronic energies; closed-shell steps only; machine-learned potential)

barrier in kcal/mol
C[C@H]1N=C=CN[C@@]1(O)ON | C/C=C(/O)ON.N#CC=N | 28.4 ± 2.1
CCC1(C)C=C=C(C)NN1 | C#CC(C)=N.CCC(C)=N | 31.9 ± 0.7
CCC1=C(C)C(=O)SCN1 | C=S.CCC(=N)C(C)=C=O | 54.6 ± 0.7
CC1CNC=C(N=S)C1 | C=C(C=N)N=S.C=CC | 68.2 ± 2.1
CC1=C2CC2CNN1C#N | C/C(=N\C#N)C1=CC1.C=N | 40.6 ± 0.7
CC1=C(C)OC(=N)CC1 | C=C(C)C(C)=O.C=C=N | 67.8 ± 0.6